Computed barriers and reaction energies (electronic energies, gas phase; products apart; machine-learned potential, ±0.5 kcal/mol)

C[C:1]1=[C:2]2[CH-][N+:3]12C=O>>C[C:1]#[C:2]/C=[N:3]/C=O
broken C1–N3, C2–N3
Ea = 6.8 kcal/mol, energy change -97.0 kcal/mol

CC1=[C:1]2[CH-:2][N+:3]12C=O>>C/C([C:1]#[CH:2])=[N:3]/C=O
broken C1–N3, C2–N3
Ea = 6.9 kcal/mol, energy change -96.4 kcal/mol

* * *

C1C[C:4]2=N[CH2:3]CC2([C:2]#[CH:1])S1>>C1C[C@:4]23N=[CH:3]C[C@@]2(S1)[C:2]3=[CH2:1]
broken C3–H5; formed C1–H5, C2–C4
Ea = 54.5 kcal/mol, energy change +3.5 kcal/mol

C#CC12CC[N:1]=C1[CH2:2]CS2>>C#CC12CC[NH:1]C1=[CH:2]CS2
broken C2–H3; formed N1–H3
Ea = 82.5 kcal/mol, energy change +7.5 kcal/mol

* * *

NC1=C[C:1]([F:2])([SH:3])C1>>NC1=C[C:1](=[S:3])C1.[FH:2]
broken C1–F2, S3–H4; formed F2–H4
Ea = 37.5 kcal/mol, energy change +1.7 kcal/mol

NC1=C[C:1](F)(S)[CH2:2]1>>NC(/C=[C:1](/F)S)=[CH2:2]
broken C1–C2
Ea = 39.1 kcal/mol, energy change -2.3 kcal/mol

NC1=[CH:1]C(F)([SH:2])C1>>[NH2+]=C1CC(F)([S-:2])[CH2:1]1
broken S2–H3; formed C1–H3
Ea = 46.0 kcal/mol, energy change +35.8 kcal/mol

N[C:1]1=C[C:2](F)([SH:3])C1>>N[C:1]1([SH:3])C=[C:2](F)C1
broken C2–S3; formed C1–S3
Ea = 49.4 kcal/mol, energy change +7.8 kcal/mol

NC1=C[C:1](F)([SH:2])[CH2:3]1>>N/C(=C/[C:1](F)=[S:2])[CH3:3]
broken C1–C3, S2–H4; formed C3–H4
Ea = 67.7 kcal/mol, energy change -19.8 kcal/mol

FC1(S)C=[C:2]([NH2:1])[CH2:3]1>>FC(S)(C=[C:2]=[NH:1])[CH3:3]
broken N1–H4, C2–C3; formed C3–H4
Ea = 93.0 kcal/mol, energy change +2.0 kcal/mol